Isomers by computed energy, kcal/mol (electronic energies, gas phase; best shapes found; from a machine-learned potential)

| isomer | energy |
|---|---|
| C=C(C)CCCCF | 0.0 |
| C/C=C/CCCCF | 0.9 ± 0.6 |
| C=CCCCCCF | 3.3 ± 0.6 |
| FCCCCC1CC1 | 8.8 ± 0.6 |

| isomer | energy |
|---|---|
| OCCCc1cccs1 | 0.0 |
| C1=CSC2(C1)CCCO2 | 7.9 ± 0.6 |
| C1=C[C@@H]2OCCC[C@H]2S1 | 10.6 ± 0.6 |
| O[C@@H]1CC[C@]12C=CCS2 | 20.1 ± 0.6 |
| OC[C@@H]1C[C@@]12C=CCS2 | 26.0 ± 0.6 |
| C=C=CC(=S)CCCO | 42.5 ± 0.6 |
| OCCC=C=C/C=C\S | 48.9 ± 0.6 |

| isomer | energy |
|---|---|
| COC1=C(CO)C(C)OCC1 | 0.0 |
| C/C=C(OC)\C(CO)=C(\C)O | 2.6 ± 0.5 |
| C=C/C(OC)=C(/CO)C(C)O | 12.0 ± 0.5 |
| C/C=C(CO)/C(=C\CO)OC | 12.5 ± 0.5 |
| C=C[C-]([O+]=C)[C@@H](CO)[C@@H](C)O | 53.0 ± 0.5 |

| isomer | energy |
|---|---|
| CCC(=C=O)C#CCl | 0.0 |
| CC1OC1=C=C=CCl | 30.5 ± 0.6 |
| CCOC#CC#CCl | 34.7 ± 0.6 |

| isomer | energy |
|---|---|
| CCCCO | 0.0 |
| COC(C)C | 6.6 ± 0.2 |
| CCCOC | 9.1 ± 0.2 |

| isomer | energy |
|---|---|
| N=CC(=N)N | 0.0 |
| N#CC(N)N | 1.9 ± 0.3 |
| NC1=NC1N | 27.6 ± 0.3 |
| N=C(N)[C]N | 32.9 ± 0.4 |
| N=C1[N-]C1[NH3+] | 64.2 ± 0.3 |